Lowest calculated barriers found (electronic energies, gas phase; reactants and products apart; closed-shell steps only; machine-learned potential)

reaction, barrier, reaction energy (kcal/mol)
OC/C=C\CCl>>C=C/C=C/O.Cl  44.8 ± 0.4  8.5 ± 0.4
OC/C=C\CCl>>C=C/C=C/Cl.O  73.5 ± 0.4  6.6 ± 0.4
ClC/C=C/c1ccco1>>ClC[C@@H]1C=C2OC=C[C@H]21  60.3 ± 0.6  45.2 ± 0.6
ClC/C=C/c1ccco1>>Cl/C=C/C=C1\CC=CO1  78.7 ± 0.6  15.7 ± 0.6
ClC/C=C/c1ccco1>>O/C=C\C=C=C=CCCl  90.3 ± 0.6  44.0 ± 0.7
C=CC=C.FC/C=C\CCl>>C=C[C@@H](C)[C@@H](/C=C/F)CCl  36.9 ± 0.7  -22.3 ± 0.7
C=CC=C.FC/C=C\CCl>>C=C[C@@H](C)[C@H](/C=C\F)CCl  40.6 ± 0.7  -24.0 ± 0.7
C=CC=C.FC/C=C\CCl>>C=C=CCC(CCl)CCF  43.0 ± 0.7  -13.3 ± 0.7
C=CC=C.FC/C=C\CCl>>FC[C@@H]1C[C@@H]2C[C@@H]2[C@@H]1CCl  54.7 ± 2.1  -32.4 ± 0.7
C#CC/C=C/CCl.C=CC=C>>C#CC[C@@H]1CC=CC[C@H]1CCl  23.2 ± 0.8  -43.8 ± 0.8
C=CC=C.O=C(O)/C=C/CCl>>C=C[C@@H]1COC(O)=C[C@@H]1CCl  33.5 ± 0.8  -9.3 ± 0.8
C=CC=C.O=C(O)/C=C/CCl>>C=C[C@@H](C)[C@H](/C=C/Cl)C(=O)O  34.7 ± 0.8  -19.1 ± 0.8
C=CC=C.O=C(O)/C=C/CCl>>OC1(/C=C/CCl)CC=CCO1  39.9 ± 0.8  -6.6 ± 0.8
C=CC=C.O=C(O)/C=C/CCl>>C/C=C\COC(=O)/C=C/CCl  49.0 ± 0.8  -11.8 ± 0.8
C=CC=C.ClC/C=C/c1ccncc1>>ClC[C@@H]1CC=CC[C@H]1c1ccncc1  21.4 ± 1.0  -43.4 ± 1.0
C=CC=C.ClC/C=C/c1ccncc1>>ClC/C=C/C1=CC=N[C@@H]2CC=CC[C@H]12  34.4 ± 1.0  -14.2 ± 1.0
C=CC=C.ClC/C=C/c1ccncc1>>C/C=C\CC(/C=C\Cl)c1ccncc1  41.8 ± 2.2  -19.4 ± 1.0
C=CC=C.N#CC/C=C\CCl>>ClC/C=C\CC1=NCC=CC1  28.7 ± 0.8  -24.4 ± 0.8
C=CC=C.N#CC/C=C\CCl>>C=C[C@@H](C)[C@@H](/C=C\C#N)CCl  34.3 ± 0.8  -25.2 ± 0.8
C=CC=C.N#CC/C=C\CCl>>C=CCCN=C=C/C=C\CCl  44.8 ± 0.8  3.2 ± 0.8
C=CC=C.N#CC/C=C\CCl>>[C-]#[N+]C[C@@H](C=C)[C@H](C=C)CCl  58.6 ± 2.2  0.2 ± 0.8
C=CC=C.ClC/C=C/C1CC1>>ClC[C@@H]1CC=CC[C@H]1C1CC1  25.1 ± 0.8  -43.4 ± 0.8